Easiest reactions found, calculated (gas phase, no zero-point energy; reactants and products apart; ±0.4 kcal/mol)

# COCF.Cl

| product | barrier (kcal/mol) | reaction energy (kcal/mol) | kind |
|---|---|---|---|
| COCCl.F | 27.4 | -1.4 |  |
| CCl.OCF | 59.6 | -0.7 |  |
| CO.FCCl | 61.8 | 6.4 |  |